Isomers, calculated energies in kcal/mol (gas phase, no zero-point energy; best shapes found; machine-learned potential, ±0.5 kcal/mol)

isomer,energy
C=NC(=O)OC,0.0
C=C(N=O)OC,63.6
COC12CN1O2,85.2

isomer,energy
CCBC(C#CCl)CC,0.0
B[C@@]1(CC)/C(=C\Cl)[C@H]1C,0.5
BC(C#CCl)(CC)CC,9.3